Calculated reactions, lowest barriers found (gas phase, electronic energies; products apart; closed-shell steps only; from a machine-learned potential)

Reactions of C/C=C/C(C=N)=C\N
* CCC=C(C=N)C=N, barrier 1.47 ± 0.02 eV   ΔE = 0.15 ± 0.02 eV

---

Reactions of CCC(P)=C(C)C
* CCC(=P)C(C)C, barrier 2.66 ± 0.02 eV   ΔE = 0.00 ± 0.02 eV
* CC(C)C1(P)CC1, barrier 3.65 ± 0.09 eV   ΔE = 0.29 ± 0.02 eV

---

Reactions of CC[C@@H](C[C@@H](S)Cl)SC
* CCC(CC=S)SC.Cl, barrier 1.85 ± 0.03 eV   ΔE = 0.71 ± 0.03 eV
* CCC(/C=C/S)SC.Cl, barrier 2.17 ± 0.03 eV   ΔE = 0.64 ± 0.03 eV
* C/C=C/CC(S)Cl.CS, barrier 3.21 ± 0.09 eV   ΔE = 0.93 ± 0.03 eV
* C.CC[C@H]1C[C@@](S)(Cl)S1, barrier 3.72 ± 0.09 eV   ΔE = 0.64 ± 0.03 eV